Easiest reactions found, calculated (electronic energies, gas phase; reactants and products apart)

# CC(=O)/C=C(\[O-])Cc1ccc(Cl)cc1
- CC(=O)[C@H]1C(=O)CC2=C[CH-]C(Cl)=C[C@@H]21: Ea = 40.2 ± 1.1 kcal/mol   reaction energy 38.4 ± 1.2 kcal/mol
- C=C([O-])CC(=O)Cc1ccc(Cl)cc1: Ea = 72.3 ± 1.0 kcal/mol   reaction energy 16.1 ± 1.0 kcal/mol
- CC(=O)[C@H]1C(=O)CC2=C[C@@H]1C(Cl)=C[CH-]2: Ea = 78.1 ± 1.1 kcal/mol   reaction energy 73.6 ± 1.1 kcal/mol

# Br.N#CCCC#N
- N#CCCC(=N)Br: Ea = 30.8 ± 0.5 kcal/mol   reaction energy -6.1 ± 0.5 kcal/mol

# COCCC#N.O=CO
- COCCC(=N)OC=O: Ea = 25.9 ± 0.6 kcal/mol   reaction energy 0.1 ± 0.6 kcal/mol
- COCC=C=NC(O)O: Ea = 49.2 ± 0.6 kcal/mol   reaction energy 27.6 ± 0.6 kcal/mol
- C.N#CCCOC(=O)O: Ea = 94.2 ± 0.6 kcal/mol   reaction energy -22.4 ± 0.6 kcal/mol

# BC.N#CCc1ccc(C#N)cc1
- CB[C@H]1C=C(C#N)C=C[C@@H]1CC#N: Ea = 17.6 ± 0.9 kcal/mol   reaction energy 0.1 ± 0.9 kcal/mol
- CBC1C=C(C#N)CC=C1CC#N: Ea = 37.5 ± 0.9 kcal/mol   reaction energy -3.5 ± 0.9 kcal/mol
- CBC1C=C(CC#N)CC=C1C#N: Ea = 40.1 ± 0.9 kcal/mol   reaction energy -2.6 ± 0.9 kcal/mol

# CC(C)(C)CC#N.CNC
- CN(C)C(=N)CC(C)(C)C: Ea = 48.8 ± 0.7 kcal/mol   reaction energy -9.8 ± 0.7 kcal/mol
- C/N=C(/CC(C)(C)C)NC: Ea = 83.1 ± 0.7 kcal/mol   reaction energy -5.4 ± 0.7 kcal/mol
- CN(C)N[C]CC(C)(C)C: Ea = 90.0 ± 0.8 kcal/mol   reaction energy 54.8 ± 0.7 kcal/mol

# C#C[C@H]1S[C@H]1O
- C=C=CSC=O: Ea = 35.9 ± 0.4 kcal/mol   reaction energy -13.0 ± 0.4 kcal/mol
- C#CC(S)C=O: Ea = 36.5 ± 0.4 kcal/mol   reaction energy -3.1 ± 0.4 kcal/mol

# C=C(C)OC(S)CC
- CC(C)=O.CCC=S: Ea = 29.0 ± 0.6 kcal/mol   reaction energy 4.1 ± 0.6 kcal/mol
- C=C(C)O.CCC=S: Ea = 43.3 ± 0.6 kcal/mol   reaction energy 15.1 ± 0.6 kcal/mol
- C/C=C\S.CC(C)=O: Ea = 48.5 ± 0.6 kcal/mol   reaction energy 4.7 ± 0.6 kcal/mol
- C=C=C.CCC(O)S: Ea = 85.5 ± 0.6 kcal/mol   reaction energy 33.5 ± 0.6 kcal/mol
- C=C(C)OC(C)CS: Ea = 92.8 ± 0.6 kcal/mol   reaction energy -0.7 ± 0.6 kcal/mol

# C#CO/C(N)=C/C
- C=C=O.CC=C=N: Ea = 29.1 ± 0.5 kcal/mol   reaction energy -11.9 ± 0.5 kcal/mol